Calculated barriers for different R in [R]CN=C=S with cyanomethanide (addition) (electronic energies, gas phase; relative to the pair in contact; lowest routes found; ±3 kJ/mol)

R = trifluoromethyl: FC(F)(F)CN=C=S.[CH2-]C#N → N#CC/C([S-])=N\CC(F)(F)F

R,barrier / kJ/mol,reaction energy / kJ/mol
fluoro,5,-144
propynyl,15,-126
cyclopropyl,17,-112
chloro,8,-153
benzyl,18,-122
trifluoromethyl,6,-142